Calculated barriers (electronic energies, gas phase; closed-shell steps only; from a machine-learned potential)

# C#CP1CCC1=O
* O=C1C=C=PCC1, barrier 40 ± 1 kcal/mol
* C#CP=C=O.C=C, barrier 48 ± 1 kcal/mol
* C1=COC2(CC2)P=1, barrier 51 ± 1 kcal/mol
* C#CP=C.C=C=O, barrier 52 ± 1 kcal/mol
* C=C=PCC=C=O, barrier 62 ± 1 kcal/mol
* C#CPCC=C=O, barrier 77 ± 1 kcal/mol
* C#CP1CC=C1O, barrier 80 ± 1 kcal/mol

---

# C=C(Br)/C(Cl)=N\CCO
* C/C(Br)=C(Cl)\N=C\CO, barrier 36 ± 1 kcal/mol
* C=NC(Cl)C(=C)Br.C=O, barrier 57 ± 1 kcal/mol
* Br.C=C=C(Cl)/N=C/CO, barrier 60 ± 1 kcal/mol
* C=N/C(Cl)=C(/Br)CCO, barrier 67 ± 1 kcal/mol

---

# CN1CCSC(C)(C)C1
* C=CSC(C)(C)CNC, barrier 68 ± 1 kcal/mol
* CC(C)=CN(C)CCS, barrier 78 ± 2 kcal/mol
* CC(C)CN(C)CC=S, barrier 79 ± 2 kcal/mol
* C=CN(C)CC(C)(C)S, barrier 81 ± 2 kcal/mol
* CC1SC(C)(C)CN1C, barrier 87 ± 1 kcal/mol
* CC1CSCCN(C)C1, barrier 103 ± 1 kcal/mol

---

# CC(=O)[C@]1(N)O[C@@H]1F
* CC(=O)C(N)(F)C=O, barrier 17 ± 1 kcal/mol
* CC(=O)C(=N)C(O)F, barrier 22 ± 1 kcal/mol
* CC(F)OC(N)=C=O, barrier 78 ± 1 kcal/mol